Isomers, calculated energies in kcal/mol (gas phase, no zero-point energy; best shapes found; machine-learned potential)

BN(C)C(N)NC < CN1[BH2-][NH+](C)C1N < [BH2-]=NC(N)[NH+](C)C
0.0, 7.5 ± 0.5, 32.2 ± 0.5

C=NC(C)C(C)C < C=C(C)C(C)NC < C=[NH+][C-](C)C(C)C < [CH]NC(C)C(C)C
0.0, 5.1 ± 0.5, 29.5 ± 0.5, 35.9 ± 0.5

C/[N+](=C\CC(=O)O)[B-](F)(F)F < O=C(O)CC1C[NH+]1[B-](F)(F)F < O=C(O)CC(CF)NB(F)F
0.0, 8.4 ± 0.8, 16.7 ± 0.8

CCB[C@H]1COC[C@@H]1C < CCB[C@H]1COC[C@H]1C < C=C(BCC)C(C)CO < CCB1C[C@H]1[C@H](C)CO
0.0, 0.8 ± 0.6, 5.2 ± 0.6, 17.4 ± 0.6

C=C[SiH2]/N=C(\S)C(C)N < C[C@H]1[SiH2]N1C(=S)[C@H](C)N < C[C@H]1[SiH-]/[N+]1=C(\S)[C@H](C)N < C[CH-][N+](=[SiH2])C(=S)C(C)N
0.0, 10.2 ± 0.6, 34.6 ± 0.6, 43.2 ± 2.1

CC1=NC=C(Cl)CC1 < CC1=CCC(Cl)C=N1 < C=C1CCC(Cl)C=N1 < C=C1CCC(Cl)=CN1 < CC1CC=C(Cl)C=N1 < C[C@]12C[C@H]1[C@H](Cl)C=N2 < C[C@H]1N=C[C@]2(Cl)C[C@H]12 < ClC1=CN2CC2CC1 < C=C(Cl)/C=N\C(=C)C
0.0, 3.0 ± 0.6, 3.7 ± 0.6, 3.9 ± 0.6, 4.3 ± 0.6, 12.1 ± 0.6, 13.8 ± 0.6, 23.2 ± 0.6, 27.4 ± 0.6

N=CC(=O)C=C=O < [NH2+]=CC(=O)C#C[O-] < N=CC(=O)C#CO
0.0, 33.6 ± 0.5, 40.1 ± 0.5

CCC(O)(F)C(=S)S < CC(F)(CO)C(=S)S < C[C@]1(F)COS[C@@H]1S
0.0, 7.4 ± 0.6, 18.9 ± 0.6

CCCC(C)CNC=O < CCCC1(C)CNCO1 < C=NCC(C)(O)CCC < CCC/C(C)=C\NCO < C=C(CCC)CNCO
0.0, 15.0 ± 0.6, 21.7 ± 0.6, 22.1 ± 0.6, 27.2 ± 0.6

N#CPON=O < O=NC1=NOP1 < N1=C2PON2O1
0.0, 49.7 ± 2.0, 95.2 ± 0.4